Computed reactant, transition state and product (gas phase, electronic energies; ±0.6 kcal/mol)

C=C[SiH2]C(C)/N=C/C → C/C=N/C(C)CC=[SiH2] ([3,3] sigmatropic shift)

21
reactant, positions in Å
C -2.7 1.8 -0.4
C -1.5 1.4 -0.8
Si 0.0 1.7 0.2
C 0.7 0.1 0.9
C 2.1 0.3 1.6
N 0.9 -0.8 -0.3
C 0.2 -1.8 -0.4
C 0.3 -2.8 -1.5
H -2.9 2.4 0.5
H -3.6 1.6 -1.0
H -1.5 0.8 -1.7
H 1.0 2.4 -0.6
H -0.3 2.6 1.3
H 0.0 -0.3 1.6
H 2.0 1.0 2.4
H 2.5 -0.6 1.9
H 2.8 0.7 0.9
H -0.6 -2.1 0.4
H 1.0 -2.4 -2.2
H 0.5 -3.8 -1.1
H -0.7 -2.9 -2.0

21
transition state, 48.1 kcal/mol above the reactant
C -1.7 0.4 -0.6
C -0.9 1.5 -0.9
Si 0.2 2.1 0.4
C 1.0 -0.0 0.9
C 2.4 0.1 1.2
N 0.6 -0.8 -0.1
C -0.7 -1.1 -0.2
C -1.0 -2.1 -1.3
H -2.3 0.5 0.3
H -2.3 0.0 -1.5
H -0.5 1.6 -1.9
H 1.3 3.0 0.0
H -0.3 2.3 1.7
H 0.3 -0.0 1.8
H 2.6 1.0 1.8
H 2.8 -0.7 1.7
H 3.0 0.2 0.2
H -1.2 -1.3 0.7
H -0.6 -1.8 -2.2
H -0.6 -3.1 -1.1
H -2.1 -2.3 -1.4

21
product, 23.7 kcal/mol relative to the reactant
C -1.5 0.5 -0.2
C -1.1 1.6 -1.2
Si -0.2 3.0 -0.9
C 0.9 -1.2 1.4
C 2.3 -1.0 2.0
N 0.6 -0.5 0.4
C -0.7 -0.8 -0.2
C -0.6 -1.4 -1.6
H -1.5 1.0 0.8
H -2.6 0.3 -0.4
H -1.3 1.4 -2.2
H 0.2 3.9 -1.9
H 0.2 3.4 0.5
H 0.3 -1.9 1.8
H 2.1 -0.6 3.1
H 2.8 -1.9 2.1
H 2.9 -0.2 1.5
H -1.3 -1.5 0.5
H 0.0 -0.7 -2.2
H -0.1 -2.3 -1.5
H -1.5 -1.5 -2.0

Bond lengths, start to saddle to product (Å; atoms in order): Si3–C4 1.89, 2.32, 4.83; C1–C7 4.68, 1.83, 1.54